Lowest calculated barriers found (gas phase, no zero-point energy; relative to separate molecules; products apart, ions in contact; ±0.6 kcal/mol)

**CCC#CCO.O[N+]12C=C1[CH-]2**

| product | barrier (kcal/mol) | reaction energy (kcal/mol) |
|---|---|---|
| CCC1=C(CO)C12C=[N+](O)[CH-]2 | -1 | -62 |


**CC(C)(F)C#CCCS**

| product | barrier (kcal/mol) | reaction energy (kcal/mol) |
|---|---|---|
| C=C=CC(C)(C)F.C=S | 45 | 27 |
| C=C(C)C#CCCS.F | 60 | 13 |
| CC(C)=C=C=CCS.F | 66 | 20 |
| CC(C)(F)/C=C1\CCS1 | 71 | -16 |


**CC1=NCC=N1.N#CN=C1C=C1**

| product | barrier (kcal/mol) | reaction energy (kcal/mol) |
|---|---|---|
| CC1=NCC=[N+]1C1([N-]C#N)C=C1 | 13 | 9 |
| CC1=[N+]=CCN1C1([N-]C#N)C=C1 | 14 | 10 |


**C[C@@H]1C(=O)O[C@@]1(C)F**

| product | barrier (kcal/mol) | reaction energy (kcal/mol) |
|---|---|---|
| C/C=C(\C)F.O=C=O | 41 | -5 |
| CC(=O)F.CC=C=O | 50 | 21 |
| CC(=O)C(C)C(=O)F | 50 | -5 |


**CC(CO)C(F)=S**

| product | barrier (kcal/mol) | reaction energy (kcal/mol) |
|---|---|---|
| C/C=C(\F)S.C=O | 40 | 30 |
| C[C@@H]1CO[C@@]1(F)S | 45 | 9 |
| CC1COC1=S.F | 50 | 10 |
| C/C(CO)=C(\F)S | 52 | 8 |
| CC(=C=S)CO.F | 57 | 20 |
| C=O.CCC(F)=S | 92 | 18 |


**COCC#[N+]COC**

| product | barrier (kcal/mol) | reaction energy (kcal/mol) |
|---|---|---|
| C=O.C=[N+]=CCOC | 25 | 8 |
| C=C=[NH+]COC.C=O | 48 | 4 |
| C=O.C[N+]#CCOC | 58 | -2 |
| C=O.C[O+](C)CC#N | 62 | 15 |


**C=C=C(CN)C(C)C#CP**

| product | barrier (kcal/mol) | reaction energy (kcal/mol) |
|---|---|---|
| C=C[C@@]1(CN)C(=C=P)[C@H]1C | 39 | -1 |
| C=N.CC#CC(C)C#CP | 51 | 23 |
| C#C[C@@]1(CN)/C(=C/P)[C@H]1C | 53 | 7 |
| C=C=CC(C)C#CP.C=N | 100 | 24 |


**C=C1OCB(N)C1O**

| product | barrier (kcal/mol) | reaction energy (kcal/mol) |
|---|---|---|
| NB1CO/C(=C/O)C1 | 49 | -2 |
| C[C@@]12OCB(N)[C@@H]1O2 | 52 | 2 |
| C=C(OC)/C(O)=B/N | 65 | 48 |
| C=C1[OH+]C[B-](N)=C1O | 70 | 57 |
| C=C(C=O)OCBN | 73 | 6 |
| C=C(OC)C(O)B=N | 84 | 32 |